Calculated start, saddle point and product (electronic energies, gas phase; from a machine-learned potential, ±2 kJ/mol)

COC1CP(OC)N1 → C=COC.COP=N (retro-[2+2] cycloaddition)

18
reactant, positions in Å
C 1.951 1.768 1.194
O 0.565 1.662 0.950
C 0.297 1.212 -0.348
C -1.204 0.988 -0.555
P -0.835 -0.709 -1.187
O -1.485 -1.583 0.030
C -1.505 -2.999 -0.128
N 0.688 -0.167 -0.616
H 2.424 2.458 0.487
H 2.072 2.150 2.203
H 2.435 0.792 1.122
H 0.746 1.912 -1.063
H -1.685 1.666 -1.254
H -1.737 0.966 0.392
H -0.558 -3.432 0.195
H -1.691 -3.274 -1.167
H -2.304 -3.385 0.496
H 1.569 -0.385 -1.053

18
transition state, 191 kJ/mol above the reactant
C 1.962 1.651 1.042
O 0.527 1.574 0.937
C 0.048 1.589 -0.260
C -1.280 1.167 -0.503
P -0.734 -0.581 -1.254
O -1.733 -1.447 -0.255
C -1.331 -2.772 0.069
N 0.770 -0.614 -0.619
H 2.334 2.445 0.396
H 2.174 1.875 2.080
H 2.355 0.685 0.742
H 0.685 1.956 -1.055
H -1.794 1.703 -1.290
H -1.869 0.981 0.386
H -0.312 -2.784 0.457
H -1.391 -3.421 -0.808
H -2.016 -3.140 0.827
H 1.347 -1.226 -1.191

18
product, 60 kJ/mol relative to the reactant
C 1.734 0.784 1.107
O 0.341 1.062 1.173
C -0.147 1.695 0.077
C -1.453 1.835 -0.141
P -0.522 -1.410 -2.199
O -1.522 -1.750 -1.014
C -1.092 -1.956 0.343
N 0.914 -1.401 -1.598
H 2.299 1.703 0.941
H 2.011 0.366 2.069
H 1.943 0.063 0.317
H 0.599 2.088 -0.606
H -1.788 2.371 -1.013
H -2.182 1.431 0.544
H -0.692 -1.031 0.748
H -0.328 -2.728 0.377
H -1.976 -2.266 0.892
H 1.606 -1.217 -2.320

Changing bonds at start, saddle and product (Å; atoms numbered as listed): C3–N8 1.46, 2.35, 3.68; C4–P5 1.85, 1.98, 3.95


O[C@@H]1C[C@]1(O)S → O.OC1CC1=S (loss of water)

12
reactant, positions in Å
O 1.150 -0.821 1.305
C 0.904 -0.168 0.105
C 0.403 1.252 0.063
C -0.490 0.123 -0.378
O -0.732 0.091 -1.748
S -1.851 -0.261 0.711
H 0.360 -0.730 1.850
H 1.606 -0.467 -0.658
H 0.760 1.898 -0.723
H 0.182 1.722 1.010
H -0.874 -0.823 -2.008
H -1.789 -1.594 0.574

12
transition state, 184 kJ/mol above the reactant
O 1.321 -0.684 1.415
C 0.939 -0.160 0.194
C 0.389 1.258 0.069
C -0.507 0.077 -0.029
O -1.086 -0.264 -1.401
S -1.826 -0.451 1.006
H 0.518 -1.024 1.836
H 1.551 -0.498 -0.634
H 0.641 1.793 -0.834
H 0.287 1.846 0.968
H -0.629 -1.056 -1.722
H -1.967 -0.616 -0.766

12
product, 75 kJ/mol relative to the reactant
O 1.654 -0.298 1.723
C 0.829 -0.186 0.605
C 0.256 1.193 0.305
C -0.598 0.110 0.809
O -0.891 -0.431 -2.189
S -2.008 -0.375 1.385
H 1.415 -1.102 2.191
H 1.096 -0.786 -0.258
H 0.174 1.471 -0.736
H 0.480 1.986 1.007
H -1.082 -0.793 -3.056
H -1.695 -0.568 -1.684

Bond lengths, start to saddle to product (Å; atoms in order): C4–O5 1.39, 1.53, 3.06; S6–H12 1.34, 1.78, 3.09; O5–H12 3.06, 1.14, 0.96